Computed reactions and their energies (gas phase, electronic energies; reactants and products apart; ±0.7 kcal/mol)

C=O.C=P(C)(C)C

| product | reaction energy (kcal/mol) |
|---|---|
| CP1(C)(C)CCO1 | -34 |
| C=P(C)(C)OCC | -38 |

---

CC(C)(O)SC(N)CCN

| product | reaction energy (kcal/mol) |
|---|---|
| CC(C)=O.NCCC(N)S | +13 |
| C=CC(N)SC(C)(C)O.N | +16 |
| C.CC(=O)SC(N)CCN | +3 |

---

N.O=CC(F)(F)F

| product | reaction energy (kcal/mol) |
|---|---|
| NC(O)C(F)(F)F | -19 |
| F.NC1OC1(F)F | +10 |
| FC(F)F.NC=O | -17 |

---

C=CC(=C)C.Clc1ccco1

| product | reaction energy (kcal/mol) |
|---|---|
| C=C(C)[C@H]1C[C@H]2C=C[C@]1(Cl)O2 | -12 |
| C=C(C)[C@H]1C[C@@]2(Cl)C=C[C@@H]1O2 | -13 |
| C=C(C)[C@H]1C[C@]2(Cl)C=C[C@H]1O2 | -14 |
| C=C[C@]1(C)C[C@]2(Cl)C=C[C@H]1O2 | -11 |
| CC1=CC[C@H]2C=C(Cl)O[C@H]2C1 | -29 |